Calculated relative energies of isomers, eV (gas phase, no zero-point energy; best shapes found; ±0.018 eV)

C=CC(O)NN < NC1CCON1 < C=CC(N)NO
0.00, 0.06, 0.52